Calculated reaction energies (gas phase, electronic energies; products apart; closed-shell steps only; from a machine-learned potential)

reactant: S=C1CC(=[S:4])[CH:3]([CH:2]=[NH:1])S1
product: S=C1CC([SH:4])=[CH:3]S1.[N:1]#[CH:2]
bonds: broken N1–H5, C2–C3; formed S4–H5
reaction energy: 0.40 ± 0.03 eV

reactant: N=C[CH:1]1SC(=S)C[C:2]1=S
product: N=C[C:1]1=[S+]C(=S)C[CH:2]1[S-]
bonds: broken C1–H3; formed C2–H3
reaction energy: 1.78 ± 0.09 eV

reactant: S=C1SC([CH:2]=[NH:1])C(=[S:4])[CH2:3]1
product: S=C1SC2C(=[CH:3]1)[S:4][NH:1][CH2:2]2
bonds: broken C3–H5; formed N1–S4, C2–H5
reaction energy: -0.27 ± 0.03 eV

---

reactant: NCC=[C:1]=C(O)[PH2:2]
product: NC/C=[CH:1]/C(O)=[PH:2]
bonds: broken P2–H3; formed C1–H3
reaction energy: -0.95 ± 0.02 eV

reactant: NCC=C=[C:1]([OH:2])[PH2:3]
product: NCC=C=[C:1]=[O:2].[PH3:3]
bonds: broken C1–P3, O2–H4; formed P3–H4
reaction energy: 0.68 ± 0.02 eV

reactant: O[C:4](P)=C=[CH:3][CH2:2][NH2:1]
product: O[CH:4](P)C#[CH:3].[NH:1]=[CH2:2]
bonds: broken N1–H5, C2–C3; formed C4–H5
reaction energy: 1.27 ± 0.02 eV

reactant: NCC=C=[C:1]([OH:2])[PH2:3]
product: NCC=C=[C:1]=[PH:3].[OH2:2]
bonds: broken C1–O2, P3–H4; formed O2–H4
reaction energy: 0.48 ± 0.02 eV

reactant: OC(P)=C=[CH:3][CH2:2][NH2:1]
product: OC(P)=C=[CH2:3].[NH:1]=[CH2:2]
bonds: broken N1–H4, C2–C3; formed C3–H4
reaction energy: 1.06 ± 0.02 eV

---

reactant: S[C@@H:1]1[SiH2:2][S:3][C@@H:4]1S
product: S/[CH:1]=[CH:4]\S.[SiH2:2]=[S:3]
bonds: broken C1–Si2, S3–C4
reaction energy: 1.21 ± 0.02 eV

reactant: S[C@@H]1[SiH2:1][S:2][C@@H:3]1[SH:4]
product: SC([SiH2:1][SH:4])[CH:3]=[S:2]
bonds: broken Si1–S2, C3–S4; formed Si1–S4
reaction energy: -0.04 ± 0.02 eV

reactant: S[C@@H:1]1[SiH2]S[C@@H:2]1[SH:3]
product: S[CH2:1][SiH2]S[CH:2]=[S:3]
bonds: broken C1–C2, S3–H4; formed C1–H4
reaction energy: 0.04 ± 0.02 eV

reactant: S[C@H:3]1S[SiH2][C@H:2]1[SH:1]
product: S[CH2:3]S[SiH2][CH:2]=[S:1]
bonds: broken S1–H4, C2–C3; formed C3–H4
reaction energy: 0.38 ± 0.02 eV

---

reactant: CC[C:3](OC)(C(C)=[O:4])[O:2][CH2:1]C
product: CC/[C:3](OC)=C(/C)[OH:4].C[CH:1]=[O:2]
bonds: broken C1–H5, O2–C3; formed O4–H5
reaction energy: 0.97 ± 0.02 eV

reactant: CCO[C:1](OC)(C(C)=[O:4])[CH2:2][CH3:3]
product: CCO/[C:1](OC)=C(/C)[OH:4].[CH2:2]=[CH2:3]
bonds: broken C1–C2, C3–H5; formed O4–H5
reaction energy: 1.67 ± 0.02 eV

reactant: CCC(OC)(C(C)=O)[O:3][CH2:2][CH3:1]
product: CCC(OC)(C(C)=O)[OH:3].[CH2:1]=[CH2:2]
bonds: broken C1–H4, C2–O3; formed O3–H4
reaction energy: 0.59 ± 0.02 eV

reactant: CCC(OC[CH3:1])(C(C)=O)[O:2][CH3:3]
product: CCC(OC[CH2:1][CH3:3])(C(C)=O)[OH:2]
bonds: broken C1–H4, O2–C3; formed C1–C3, O2–H4
reaction energy: -0.62 ± 0.02 eV

---

reactant: C=C1[C@@H](C=O)C[C@H:1]2[C@@H:2](C)[C@@H:3]12
product: C=C1C(C=O)C[C:1]([CH2:2]C)=[CH:3]1
bonds: broken C1–H4, C2–C3; formed C2–H4
reaction energy: -0.66 ± 0.02 eV

---

reactant: C1=N[C:1]2=[C:4]3[C:2]12[CH2:3]3
product: C1=N[C:1]#[C:4][C:2]1=[CH2:3]
bonds: broken C1–C2, C3–C4
reaction energy: -0.69 ± 0.02 eV

reactant: C12=[C:1]3[N:2]=[CH:3][C:4]13[CH2:5]2
product: C([C:1]#[N:2])([C:4]#[CH:3])=[CH2:5]
bonds: broken C1–C4, N2–C3, C4–C5
reaction energy: -4.06 ± 0.02 eV